Calculated relative energies of isomers, eV (gas phase, no zero-point energy; best shapes found)

isomer,energy
C=CC(C)(C)C[SiH3],0.00
CC(C)(C)/C=C\[SiH3],0.01 ± 0.02
C[C@H]1[C@@H]([SiH3])C1(C)C,0.14 ± 0.02
C[C@H]1C[C@]1(C)C[SiH3],0.21 ± 0.02

isomer,energy
COC(=O)C1CC(=O)O1,0.00
CO[C@]12C[C@H]1OC(=O)O2,0.97 ± 0.02
COC1=CC1OC(=O)O,1.97 ± 0.02

isomer,energy
C=C1CCOC1,0.00
C#CC(C)OC,1.28 ± 0.01
C#CCCOC,1.30 ± 0.01
C=C=CCOC,1.31 ± 0.01
COC=C1CC1,1.39 ± 0.01
C=C1CC1OC,1.61 ± 0.01

isomer,energy
C=C(C)C(=O)/C=C\SC,0.00
C=C(C)C1=CC[S+]([CH2-])O1,1.68 ± 0.03
C=C(C)C#CCS(C)=O,1.76 ± 0.03
C=C(C)[C-]=C=C[S+](C)O,2.75 ± 0.03

isomer,energy
CC(=C=O)S/C(C)=C/F,0.00
C[C@]12[C]O[C@H](F)[C@@]1(C)S2,1.22 ± 0.03
C[C@@H]1[C@@H](F)O[C][C@@]12CS2,1.37 ± 0.03
C=C1[C@@H](F)O[C][C@]1(C)S,1.60 ± 0.03
CC1=C(F)O[C]C1(C)S,1.62 ± 0.03

isomer,energy
C[Si](C)(C)C#CCC(N)=O,0.00
C[Si](C)(C)C#CCC(=N)O,0.51 ± 0.03
C[Si](C)(C)C#C/C=C(\N)O,0.72 ± 0.03
C[Si]1(C)C/C1=C/CC(N)=O,1.03 ± 0.03